Isomers, calculated energies in kcal/mol (gas phase, no zero-point energy; best shapes found)

| isomer | energy |
|---|---|
| CC#CC/C(C)=C\N=C=O | 0 |
| C=C(C)/C=N\C(=O)C#CC | 16 ± 1 |
| C=C1C=NC(O)=C=C(C)C1 | 25 ± 1 |
| C=C=C1C(=O)N1CC(=C)C | 53 ± 1 |
| CC1=C=C2N=CC1(C)CO2 | 65 ± 1 |

| isomer | energy |
|---|---|
| C=[NH+][N-]C1=CC1 | 0 |
| C1=C(N2CN2)C1 | 5 ± 1 |
| [CH2-]C1=C[NH+]2CN12 | 29 ± 1 |

| isomer | energy |
|---|---|
| CN(/C=N\S)OP=O | 0 |
| C=NOPO/C=N/S | 19 ± 2 |
| CN1OPOC1N=S | 34 ± 2 |

| isomer | energy |
|---|---|
| ClC[C@@]12C[C@@H]1CN=N2 | 0 |
| C=C1CC1C/N=N/Cl | 43 ± 1 |
| C=C1CC1/C=N/NCl | 47 ± 1 |
| C=NN(Cl)CC1=CC1 | 69 ± 1 |